Easiest reactions found, calculated (gas phase, electronic energies; relative to separate molecules; products apart, ions in contact)

**CO[C@]1(Cl)CC[C@@]1(F)Cl**

| product | barrier (kJ/mol) | reaction energy (kJ/mol) | kind |
|---|---|---|---|
| COC1=CCC1(F)Cl.Cl | 199 ± 3 | 86 ± 3 | loss of hydrogen chloride |
| COC1(Cl)CC=C1Cl.F | 303 ± 3 | 75 ± 3 | loss of hydrogen fluoride |
| CO.FC1(Cl)CC=C1Cl | 341 ± 3 | 106 ± 3 | loss of methanol |
| CO[C@]1(Cl)C[C@H](F)[C@@H]1Cl | 423 ± 3 | 9 ± 3 |  |

* * *

**C#CC[Si](C)(C)O**

| product | barrier (kJ/mol) | reaction energy (kJ/mol) | kind |
|---|---|---|---|
| C=C=C.C[Si](C)=O | 176 ± 2 | 185 ± 2 |  |
| C=C=C.C=[Si](C)O | 272 ± 2 | 241 ± 2 |  |
| C.C#CC[Si](C)=O | 290 ± 2 | 179 ± 2 | loss of methane |

* * *

**C#C/N=C/N=N.SC1=CSC1**

| product | barrier (kJ/mol) | reaction energy (kJ/mol) | kind |
|---|---|---|---|
| C=C=NC(N=N)[S+]1C=C([S-])C1 | 42 ± 3 | -26 ± 3 | addition |
| C#CN[C@H](N=N)[C@H]1SCC1=S | 62 ± 3 | -107 ± 3 | addition |
| C=C=[N+]=CN=N.[S-]C1=CSC1 | 73 ± 3 | 20 ± 9 | hydrogen transfer between molecules |
| N=N[C@H]1N=C=C[C@H]2SC[C@@]12S | 74 ± 3 | -119 ± 3 | [4+2] cycloaddition |
| N=N[C@H]1N=C=C[C@@H]2SC[C@]12S | 79 ± 3 | -112 ± 3 | [4+2] cycloaddition |
| N=N/C=N/C=C/C1SCC1=S | 93 ± 3 | -205 ± 3 | addition |